[R]C[Si](C)(C)Cl with water: calculated barriers for 7 substituents R (electronic energies, gas phase; reactants and products apart; lowest routes found; ±2 kJ/mol)

R = silyl: C[Si](C)(Cl)C[SiH3].O → C[Si](C)(O)C[SiH3].Cl

| R | barrier relative to R = H (kJ/mol) | reaction energy (kJ/mol) |
|---|---|---|
| fluoro | -11 | 12 |
| silyl | -6 | 13 |
| fluoromethyl | 0 | 9 |
| H | 0 | 16 |
| methyl | 1 | 17 |
| formyl | 3 | 12 |
| isopropyl | 10 | 16 |
(R = H: 104 kJ/mol)